Lowest calculated barriers found (electronic energies, gas phase; reactants and products apart; machine-learned potential)

From CC#COC(C)(O)CO
* CC(=O)CO.CC=C=O, ΔE = -17.1 ± 0.4 kcal/mol; Ea = 21.0 ± 0.4 kcal/mol
* C[C@@H]1[C]O[C@@](C)(O)CO1, ΔE = +15.7 ± 0.4 kcal/mol; Ea = 65.9 ± 0.4 kcal/mol

From O=CC/N=C1\CS1
* CC(=S)/N=C/C=O, ΔE = -15.4 ± 0.5 kcal/mol; Ea = 45.2 ± 0.5 kcal/mol
* CC(=S)/N=C\C=O, ΔE = -11.3 ± 0.5 kcal/mol; Ea = 46.4 ± 0.5 kcal/mol
* O=CCN=C=CS, ΔE = +4.1 ± 0.5 kcal/mol; Ea = 48.2 ± 0.5 kcal/mol
* O=CC/N=C/C=S, ΔE = -6.4 ± 0.5 kcal/mol; Ea = 52.7 ± 0.5 kcal/mol
* O/C=C/N=C1\CS1, ΔE = +4.0 ± 0.5 kcal/mol; Ea = 65.7 ± 0.5 kcal/mol

From S=NC1(S)CCOCO1
* S=[NH+]C1([S-])CCOCO1, ΔE = +4.2 ± 2.1 kcal/mol; Ea = 23.7 ± 2.1 kcal/mol
* SN1SC12CCOCO2, ΔE = -1.9 ± 2.1 kcal/mol; Ea = 30.1 ± 2.1 kcal/mol
* SS/N=C1/CCOCO1, ΔE = -30.2 ± 2.1 kcal/mol; Ea = 31.5 ± 2.1 kcal/mol
* O=COCC/C(S)=N/S, ΔE = -36.2 ± 2.1 kcal/mol; Ea = 38.0 ± 2.1 kcal/mol
* OCOCCC(=S)N=S, ΔE = +8.8 ± 2.1 kcal/mol; Ea = 42.1 ± 2.1 kcal/mol
* C=COCO/C(S)=N\S, ΔE = -2.0 ± 2.1 kcal/mol; Ea = 45.9 ± 2.1 kcal/mol
* S/C1=N\SOCOCC1, ΔE = +2.3 ± 2.1 kcal/mol; Ea = 46.9 ± 2.1 kcal/mol

From C#COC(=N)CCN
* C=C=O.N#CCCN, ΔE = -27.8 ± 0.6 kcal/mol; Ea = 18.1 ± 0.6 kcal/mol
* C=C=O.N=C=CCN, ΔE = -0.1 ± 0.6 kcal/mol; Ea = 38.9 ± 0.6 kcal/mol
* N=C1CCNC[C]O1, ΔE = +18.5 ± 0.6 kcal/mol; Ea = 71.9 ± 2.1 kcal/mol

From CS/C(=C/O)C(N)CO
* CS/C(C=O)=C\CO.N, ΔE = +11.8 ± 0.6 kcal/mol; Ea = 27.6 ± 0.6 kcal/mol
* CS[C@@H]1[C@H](N)CO[C@@H]1O, ΔE = -7.2 ± 0.6 kcal/mol; Ea = 76.4 ± 0.6 kcal/mol
* CS.NC(=C=CO)CO, ΔE = +38.6 ± 0.6 kcal/mol; Ea = 101.2 ± 0.6 kcal/mol

From OC1=CN=NC1.O[C]C1=C(Br)C1
* O[C][C@@]12C[C@]1(Br)[C@]1(O)C=NN2C1, ΔE = -42.7 ± 1.1 kcal/mol; Ea = 0.4 ± 0.9 kcal/mol